Calculated reactions (gas phase, electronic energies; relative to separate molecules; closed-shell steps only)

reaction, barrier (kJ/mol)
CC=C=CCC(C)=N -> C=C/C=C\C.CC#N | 167 ± 2
CC=C=CCC(C)=N -> C=C/C=C/C.CC#N | 168 ± 2
CC=C=CCC(C)=N -> C#CC(C)NC(=C)C | 188 ± 2
CC=C=CCC(C)=N -> CC#C[C@H]1C[C@@]1(C)N | 191 ± 2
CC=C=CCC(C)=N -> CC#N.CC=C=CC | 407 ± 3
CC(C)[C@H]1CO[C@H]1C -> C=CC(C)C.CC=O | 269 ± 1
CC(C)[C@H]1CO[C@H]1C -> C/C=C\C(C)C.C=O | 273 ± 1
CC(C)[C@H]1CO[C@H]1C -> CC(C)[C-]1C[OH+]C1C | 385 ± 1
CCC(CN)CBr -> Br.C=C(CC)CN | 236 ± 2
CCC(CN)CBr -> CCCC(Br)CN | 261 ± 2
CCC(CN)CBr -> C=C(CC)CBr.N | 286 ± 2
CCC(CN)CBr -> C=N.CCCCBr | 442 ± 2
CCC(CN)CBr -> CCC(C=N)CBr.[H][H] | 442 ± 2
CC/C(O)=C(/C)C(F)F -> C/C=C(O)/C(C)=C/F.F | 231 ± 3
CC/C(O)=C(/C)C(F)F -> CCC(=O)/C(C)=C/F.F | 247 ± 3
CC/C(O)=C(/C)C(F)F -> CCC(=O)C(C)C(F)F | 256 ± 3
CC/C(O)=C(/C)C(F)F -> C.C=C(O)C(C)=C(F)F | 358 ± 9
CC/C(O)=C(/C)C(F)F -> CC=C=C(C)C(F)F.O | 358 ± 3
CC/C(O)=C(/C)C(F)F -> CCC(=O)C(C)=C(F)F.[H][H] | 395 ± 3
CC(F)(CF)CNO -> C=C(CF)CNO.F | 245 ± 2
CC(F)(CF)CNO -> C/C(=C/F)CNO.F | 250 ± 2
CC(F)(CF)CNO -> C/C(=C\NO)CF.F | 257 ± 2
CC(F)(CF)CNO -> CC(F)(C=N)CF.O | 257 ± 2
CC(F)(CF)CNO -> CC(F)(CF)NCO | 374 ± 3
CC(F)(CF)CNO -> C=NO.CC(F)CF | 441 ± 3
COC(S)C#N.N=C(O)NN -> COC(S)C#N.NNC(N)=O | -12 ± 3
COC(S)C#N.N=C(O)NN -> COC(S)C(=N)NC(=O)NN | 53 ± 3
COC(S)C#N.N=C(O)NN -> COC(S)C(=N)N/C(O)=N\N | 160 ± 3
COC(S)C#N.N=C(O)NN -> COC(S)C(=N)NNC(=N)O | 221 ± 3
COC(S)C#N.N=C(O)NN -> COC(S)C#N.N/N=C(\N)O | 226 ± 3